Easiest reactions found, calculated (electronic energies, gas phase; reactants and products apart; closed-shell steps only; from a machine-learned potential)

# CC1CC/C(=C/N)C(SP)=N1
- C[C@@H]1CC[C@H](C=N)C(SP)=N1: ΔE = 2.4 ± 0.8 kcal/mol; barrier 66.5 ± 0.8 kcal/mol
- CC1CCC(C=N)=C(SP)N1: ΔE = 2.4 ± 0.8 kcal/mol; barrier 72.2 ± 0.8 kcal/mol

# C=NC(=C)C(C)NC
- C=C1[N-]C[NH+](C)C1C: ΔE = 23.0 ± 0.6 kcal/mol; barrier 29.3 ± 0.6 kcal/mol
- CNC(C)C1=NCC1: ΔE = 0.3 ± 0.6 kcal/mol; barrier 38.4 ± 0.6 kcal/mol
- C/C=N/C.C=C=NC: ΔE = 21.2 ± 0.6 kcal/mol; barrier 56.2 ± 0.6 kcal/mol

# CC1(C)CCC(=S)O1
- C=C(C)CCC(=O)S: ΔE = 10.9 ± 0.6 kcal/mol; barrier 53.4 ± 0.6 kcal/mol
- C=C(C)CCC(O)=S: ΔE = 13.1 ± 0.6 kcal/mol; barrier 60.0 ± 0.6 kcal/mol
- CC1(C)CC=C(S)O1: ΔE = 14.3 ± 0.6 kcal/mol; barrier 63.0 ± 0.6 kcal/mol
- CC(C)(O)CC=C=S: ΔE = 27.8 ± 0.6 kcal/mol; barrier 82.6 ± 0.6 kcal/mol
- C[C@@]12CC[C@@](S)(C1)O2: ΔE = 25.6 ± 0.6 kcal/mol; barrier 89.1 ± 0.6 kcal/mol

# CC#C[C@@]1(CC)[C@H](C)[C@@H]1C
- C=C.CC=C=C1[C@@H](C)[C@H]1C: ΔE = 37.6 ± 0.4 kcal/mol; barrier 68.3 ± 0.5 kcal/mol
- C/C=C1/[C@@]2(C)[C@H](C)[C@@]12CC: ΔE = 9.4 ± 0.4 kcal/mol; barrier 85.5 ± 2.0 kcal/mol
- C#CC.CCC1=C(C)C1C: ΔE = 46.1 ± 0.4 kcal/mol; barrier 122.4 ± 0.4 kcal/mol

# C=C([SiH3])[C@@](C)(CC)[C@H](O)CN
- CC/C(C)=C(/C)[SiH3].NCC=O: ΔE = 12.4 ± 0.8 kcal/mol; barrier 38.3 ± 0.8 kcal/mol
- C=C1[SiH2]O[C@H](CN)[C@]1(C)CC.[H][H]: ΔE = -9.7 ± 0.8 kcal/mol; barrier 39.7 ± 0.8 kcal/mol
- C=C([SiH3])C(C)CC.NCC=O: ΔE = 13.1 ± 0.8 kcal/mol; barrier 86.8 ± 0.8 kcal/mol
- C=C([SiH3])C(C)CC.N/C=C\O: ΔE = 17.4 ± 0.8 kcal/mol; barrier 95.9 ± 0.8 kcal/mol
- C=C([SiH3])C(C)(CC)CO.C=N: ΔE = 22.7 ± 0.8 kcal/mol; barrier 106.0 ± 0.8 kcal/mol

# C/C(N=O)=C(\O)CO
- CC(=N/O)/C(O)=C/O: ΔE = -14.8 ± 0.6 kcal/mol; barrier 25.5 ± 0.6 kcal/mol
- CC1=NO[C@@H](O)[C@H]1O: ΔE = -23.0 ± 0.6 kcal/mol; barrier 56.0 ± 0.6 kcal/mol
- C[C@@H](N=O)[C@]1(O)CO1: ΔE = 18.8 ± 0.6 kcal/mol; barrier 68.2 ± 0.6 kcal/mol
- C=C(O)C(C)(O)N=O: ΔE = 2.0 ± 0.6 kcal/mol; barrier 77.6 ± 0.7 kcal/mol

# C=C(C)C(O)=S.CC/N=C(\C)S
- C/C=N/C(C)(S)C(C)(C)C(O)=S: ΔE = -17.0 ± 0.8 kcal/mol; barrier 28.8 ± 0.8 kcal/mol
- C/C=N/[C@@](C)(S)C[C@H](C)C(O)=S: ΔE = -20.1 ± 0.8 kcal/mol; barrier 32.7 ± 0.8 kcal/mol
- C=C(C)C(=S)S/C(C)=N/CC.O: ΔE = 2.9 ± 0.8 kcal/mol; barrier 46.9 ± 0.8 kcal/mol

# CCC(C)(/C=C/N)N(C)C
- C=NC.CC/C(C)=C\CN: ΔE = 16.5 ± 0.7 kcal/mol; barrier 55.9 ± 0.7 kcal/mol
- CCC(C)(CC=N)N(C)C: ΔE = -0.2 ± 0.7 kcal/mol; barrier 66.7 ± 0.7 kcal/mol
- CC[C@@]1(C)C[C@H](N)CN1C: ΔE = -17.8 ± 0.7 kcal/mol; barrier 67.5 ± 2.1 kcal/mol